Easiest reactions found, calculated (gas phase, no zero-point energy; products apart; closed-shell steps only)

From CCCCO[N+](=O)[O-]

| product | barrier (kcal/mol) | reaction energy (kcal/mol) | kind |
|---|---|---|---|
| CCCC=O.O=NO | 46.2 ± 0.6 | -18.2 ± 0.6 |  |
| C=CCC.O=[N+]([O-])O | 49.9 ± 0.6 | +17.7 ± 0.6 |  |

From CC(O[N+](=O)[O-])C1CC1

| product | barrier (kcal/mol) | reaction energy (kcal/mol) | kind |
|---|---|---|---|
| C=CC1CC1.O=[N+]([O-])O | 43.7 ± 0.6 | +19.7 ± 0.6 |  |
| CC(=O)C1CC1.O=NO | 46.6 ± 0.6 | -24.7 ± 0.6 |  |
| C/C=C/CCO[N+](=O)[O-] | 58.3 ± 0.6 | -4.4 ± 0.6 |  |

From O=[N+]([O-])OCCc1ccc(C(F)(F)F)cc1

| product | barrier (kcal/mol) | reaction energy (kcal/mol) | kind |
|---|---|---|---|
| O=CCc1ccc(C(F)(F)F)cc1.O=NO | 45.8 ± 1.2 | -17.5 ± 1.1 |  |
| C=Cc1ccc(C(F)(F)F)cc1.O=[N+]([O-])O | 49.1 ± 1.1 | +15.1 ± 1.1 |  |

From COC(=O)CCO[N+](=O)[O-]

| product | barrier (kcal/mol) | reaction energy (kcal/mol) | kind |
|---|---|---|---|
| COC(=O)CC=O.O=NO | 46.3 ± 0.8 | -16.8 ± 0.7 |  |
| C=CC(=O)OC.O=[N+]([O-])O | 46.5 ± 0.7 | +16.3 ± 0.7 |  |
| C=O.COC(=O)CON=O | 59.7 ± 2.1 | -0.2 ± 0.7 | loss of formaldehyde |